Easiest reactions found, calculated (electronic energies, gas phase; reactants and products apart; machine-learned potential)

From BO.NC[SiH3]

| product | reaction energy (kcal/mol) | barrier (kcal/mol) | kind |
|---|---|---|---|
| [BH3-][OH+][SiH2]CN | -4.1 ± 0.3 | 13.5 ± 0.3 | addition |
| NC[SiH2]BO.[H][H] | 10.3 ± 0.3 | 32.9 ± 0.3 |  |
| BO[SiH2]CN.[H][H] | -17.8 ± 0.4 | 42.8 ± 0.3 |  |
| NC([SiH3])[BH2-][OH2+] | 9.7 ± 0.3 | 48.6 ± 0.3 | addition |
| BO[SiH3].CN | -19.6 ± 0.3 | 50.6 ± 0.3 |  |

From BO.NCc1ccc(F)cc1

| product | reaction energy (kcal/mol) | barrier (kcal/mol) | kind |
|---|---|---|---|
| NCC1(BO)C=CC(F)=CC1 | 1.4 ± 0.8 | 35.6 ± 0.8 | addition |
| NCC1=CCC(F)(BO)C=C1 | 0.1 ± 0.8 | 43.4 ± 0.8 | addition |
| NC[C@]1(BO)C=C[C@H](F)C=C1 | 1.5 ± 0.8 | 45.7 ± 0.8 | addition |
| NCC1=CC(BO)C(F)=CC1 | -0.4 ± 0.8 | 46.8 ± 0.8 | addition |
| NCC1=CCC(F)=CC1BO | -1.0 ± 0.8 | 48.0 ± 0.8 | addition |
| NC[C@H]1C=C[C@](F)(BO)C=C1 | 3.8 ± 0.8 | 48.1 ± 0.8 | addition |
| BO[C@@H]1C=C(F)C=C[C@H]1CN | 20.6 ± 0.8 | 65.9 ± 0.8 | addition |

From BO.NCc1ccc(C(F)(F)F)cc1

| product | reaction energy (kcal/mol) | barrier (kcal/mol) | kind |
|---|---|---|---|
| NCC1=CCC(C(F)(F)F)=CC1BO | -2.2 ± 1.0 | 44.4 ± 1.0 | addition |
| NCC1=CC(BO)C(C(F)(F)F)=CC1 | -1.8 ± 1.0 | 45.4 ± 1.0 | addition |
| NC[C@]1(BO)C=C[C@H](C(F)(F)F)C=C1 | 0.2 ± 1.0 | 48.1 ± 1.0 | addition |
| BO[C@@H]1C=C(CN)C=C[C@H]1C(F)(F)F | 19.6 ± 1.0 | 66.1 ± 1.0 | addition |
| BO[C@]1(C(F)(F)F)C=C[C@@H](CN)C=C1 | 22.6 ± 1.0 | 75.3 ± 1.1 | addition |